Computed activation energies (electronic energies, gas phase)

reaction, barrier (kcal/mol)
CC(=O)C(C)(C)S >> CC1(C)SC1(C)O  34.2 ± 0.5
CC(=O)C(C)(C)S >> C.CC1(C)SC1=O  67.0 ± 0.5
CC(=O)C(C)(C)S >> C=C(O)C(C)(C)S  69.9 ± 0.5
CC(=O)C(C)(C)S >> CC(C)=S.CC=O  77.1 ± 2.1
CC(=O)C(C)(C)S >> C=C=O.CC(C)S  90.7 ± 0.5